Substituent effects on [R]C=CCCl with methoxide (hydrogen transfer between molecules), computed (gas phase, no zero-point energy; relative to the pair in contact; products in contact; lowest routes found; from a machine-learned potential)

R = aminomethyl: C[O-].NC/C=C/CCl → CO.NC/C=C/[CH-]Cl

barrier, reaction energy (kcal/mol)
- acetoxy  1.2 ± 0.7  -4.9 ± 0.7
- H  2.3 ± 0.4  -1.4 ± 0.4
- isopropyl  2.7 ± 0.6  -1.1 ± 0.6
- 2-thienyl  3.9 ± 0.8  -8.5 ± 0.8
- propargyl  3.9 ± 0.6  -1.3 ± 0.6
- aminomethyl  5.3 ± 0.6  -1.2 ± 0.6
- 4-pyridyl  6.1 ± 0.8  -11.7 ± 0.8
- propynyl  6.9 ± 0.6  -3.5 ± 0.6
- cyanomethyl  7.1 ± 0.6  -0.8 ± 0.6
- oxiranyl  8.3 ± 0.6  -1.1 ± 0.6